Calculated start, saddle point and product (electronic energies, gas phase; machine-learned potential, ±0.03 eV)

CC[C@@H](NO)[C@@H](C)Cl → C=CC(CC)NO.Cl (loss of hydrogen chloride)

Start (Å)
C -0.90 -0.17 2.37
C -0.24 0.67 1.29
C 0.19 -0.15 0.08
N -0.88 -0.93 -0.56
O -2.12 -0.20 -0.52
C 0.96 0.67 -0.96
C 1.58 -0.19 -2.04
Cl -0.11 1.90 -1.73
H -1.84 -0.60 2.00
H -1.14 0.43 3.24
H -0.25 -0.98 2.69
H 0.65 1.15 1.70
H -0.91 1.46 0.97
H 0.90 -0.91 0.42
H -1.09 -1.72 0.03
H -2.18 0.16 -1.41
H 1.71 1.25 -0.44
H 0.81 -0.76 -2.55
H 2.11 0.43 -2.76
H 2.29 -0.88 -1.59

Saddle point (Å), 2.31 eV above the start
C -0.82 0.06 2.42
C -0.19 0.75 1.22
C 0.36 -0.26 0.21
N -0.58 -1.24 -0.33
O -1.88 -0.65 -0.46
C 1.17 0.35 -0.88
C 1.43 -0.27 -2.10
Cl -0.82 1.74 -2.11
H -1.69 -0.51 2.11
H -1.16 0.80 3.14
H -0.12 -0.60 2.92
H 0.64 1.38 1.54
H -0.90 1.39 0.71
H 1.14 -0.86 0.72
H -0.75 -1.94 0.38
H -1.77 -0.02 -1.20
H 1.62 1.31 -0.67
H 0.49 0.42 -2.47
H 2.27 0.09 -2.68
H 1.11 -1.30 -2.22

Product (Å), 0.69 eV from the start
C -0.87 0.12 2.27
C 0.01 0.69 1.17
C 0.65 -0.39 0.30
N -0.28 -1.38 -0.25
O -1.37 -0.67 -0.89
C 1.50 0.22 -0.78
C 1.62 -0.25 -2.03
Cl -1.75 2.27 -2.03
H -1.76 -0.37 1.86
H -1.22 0.92 2.93
H -0.33 -0.60 2.88
H 0.83 1.27 1.61
H -0.55 1.38 0.55
H 1.30 -1.00 0.94
H -0.74 -1.83 0.53
H -1.39 -1.08 -1.76
H 2.04 1.11 -0.49
H -1.48 1.14 -1.47
H 2.25 0.25 -2.74
H 1.10 -1.14 -2.34

Changing bonds at start, saddle and product (Å; atoms numbered as listed): C6-Cl8 1.80, 2.73, 4.04; C7-H18 1.09, 1.21, 3.44; Cl8-H18 2.93, 1.90, 1.29


CCN=C=C1C=CO1 → CCN=C=C=CC=O (ring opening)

Start (Å)
C 1.77 -1.91 -1.31
C 0.79 -0.78 -1.57
N 1.00 0.29 -0.58
C 0.11 0.60 0.21
C -0.77 1.03 1.07
C -1.83 2.01 1.26
C -1.97 1.49 2.50
O -0.98 0.51 2.39
H 1.68 -2.67 -2.08
H 2.79 -1.53 -1.30
H 1.56 -2.37 -0.34
H 0.99 -0.33 -2.54
H -0.24 -1.13 -1.55
H -2.27 2.80 0.68
H -2.55 1.60 3.39

Saddle point (Å), 1.19 eV above the start
C 1.89 -1.96 -1.27
C 0.72 -1.00 -1.32
N 1.06 0.23 -0.60
C 0.20 0.78 0.11
C -0.56 1.44 0.90
C -1.60 2.30 1.31
C -2.20 1.42 2.17
O -1.41 0.39 2.30
H 1.67 -2.86 -1.85
H 2.78 -1.49 -1.69
H 2.10 -2.26 -0.25
H 0.53 -0.70 -2.35
H -0.19 -1.45 -0.92
H -1.75 3.34 1.06
H -3.18 1.42 2.63

Product (Å), -0.84 eV from the start
C 2.10 -1.69 -1.06
C 0.75 -1.06 -1.38
N 0.83 0.39 -1.13
C 0.08 0.92 -0.31
C -0.58 1.66 0.49
C -1.46 2.05 1.40
C -2.39 1.08 2.06
O -2.43 -0.10 1.80
H 2.07 -2.75 -1.30
H 2.88 -1.22 -1.64
H 2.33 -1.58 -0.00
H 0.52 -1.18 -2.43
H -0.05 -1.51 -0.79
H -1.55 3.08 1.71
H -3.06 1.52 2.81

Bond lengths, start to saddle to product (Å; atoms in order): C5-O8 1.43, 1.94, 2.87


CNN1CC(=O)C(C)C1 → CC1CN=CC1=O.CN (loss of methylamine)

Start (Å)
C 2.19 -1.43 -1.04
N 0.81 -1.19 -1.46
N 0.06 -0.63 -0.36
C -1.36 -0.66 -0.68
C -1.93 0.42 0.22
O -3.08 0.53 0.55
C -0.78 1.33 0.63
C -0.53 1.21 2.13
C 0.37 0.80 -0.23
H 2.72 -0.49 -0.98
H 2.25 -1.94 -0.07
H 2.67 -2.04 -1.80
H 0.38 -2.10 -1.61
H -1.54 -0.37 -1.73
H -1.81 -1.63 -0.49
H -1.04 2.36 0.38
H 0.26 1.90 2.44
H -1.43 1.44 2.69
H -0.21 0.20 2.38
H 0.37 1.27 -1.22
H 1.34 0.95 0.23

Saddle point (Å), 2.38 eV above the start
C 2.04 -0.99 -1.67
N 0.62 -1.23 -1.36
N 0.11 -0.80 -0.04
C -1.32 -0.73 -0.43
C -1.89 0.44 0.19
O -3.07 0.77 0.27
C -0.74 1.24 0.82
C -0.74 1.03 2.33
C 0.47 0.63 0.12
H 2.22 0.08 -1.74
H 2.67 -1.42 -0.89
H 2.26 -1.46 -2.62
H 0.45 -2.24 -1.37
H -0.42 -0.78 -1.79
H -1.85 -1.67 -0.33
H -0.85 2.29 0.58
H 0.07 1.59 2.79
H -1.68 1.37 2.75
H -0.62 -0.03 2.57
H 0.56 1.10 -0.87
H 1.41 0.74 0.66

Product (Å), -0.61 eV from the start
C 2.46 -0.90 -2.25
N 1.11 -0.48 -2.60
N -0.44 -1.13 0.05
C -1.68 -1.20 0.36
C -2.20 0.01 1.06
O -3.31 0.16 1.52
C -1.04 0.99 1.09
C -0.81 1.56 2.48
C 0.11 0.17 0.51
H 3.18 -0.20 -2.68
H 2.58 -0.87 -1.17
H 2.73 -1.91 -2.59
H 0.44 -1.11 -2.17
H 0.97 -0.54 -3.60
H -2.28 -2.07 0.13
H -1.31 1.80 0.40
H -0.02 2.30 2.47
H -1.72 2.02 2.86
H -0.52 0.76 3.17
H 0.60 0.63 -0.35
H 0.87 -0.05 1.26

Bond lengths, start to saddle to product (Å; atoms in order): N2-N3 1.45, 1.48, 3.14; C4-H14 1.10, 1.62, 4.80; N2-H14 2.50, 1.22, 1.01